Calculated relative energies of isomers, kcal/mol (gas phase, no zero-point energy; best shapes found)

CC1(F)CN=C1F  0.0
C=N/C(F)=C(\C)F  0.5 ± 0.5
CC1(CF)N=C1F  21.5 ± 0.5

---

CCNNC(C)=O  0.0
CCN/N=C(/C)O  6.6 ± 0.5
C=C(O)NNCC  24.6 ± 0.5

---

C=C(C)C(CC)C(=N)CCl  0.0
C=C(C)CCCC(=N)CCl  1.1 ± 0.7
C=C(C)[C@H]1CC[C@@]1(N)CCl  7.8 ± 0.7

---

C/C=C/C(C)(Cl)NN  0.0
C=C(Cl)C(CC)NN  8.6 ± 0.6
CC[C@H]1N(N)[C@]1(C)Cl  12.8 ± 0.6
CC[C-]1N([NH3+])C1(C)Cl  72.7 ± 0.6

---

C/C=C/SC=O  0.0
C=CCSC=O  1.8 ± 0.4
O=CCCC=S  5.3 ± 0.4
O=CSC1CC1  8.5 ± 0.4
C=CCOC=S  13.5 ± 0.4
S=COC1CC1  20.4 ± 0.4
C1=[S+][CH-]CCO1  41.0 ± 0.4

---

O=C1C=CCN1  0.0
Oc1ccc[nH]1  8.5 ± 0.4
OC1=NCC=C1  10.1 ± 0.4
C=CCN=C=O  15.8 ± 0.4
OC1=CCC=N1  17.6 ± 0.4

---

C=C1CCC([SiH3])=NN1  0.0
C=C1CCC1([SiH3])N=N  30.1 ± 0.6
C#CCC/C([SiH3])=N\N  34.8 ± 0.6
C#CCC/C([SiH3])=N/N  35.4 ± 0.6

---

CC1(N)C=NSN(F)N1  0.0
CC1(N)C=NSN1NF  0.1 ± 2.1
C=NSN(F)/N=C(/C)N  6.9 ± 2.1
CC(N)(CN=S)/N=N/F  14.3 ± 2.1

---

C#CCCOCC  0.0
C#CCC(C)OC  0.2 ± 0.3
C=C=CCCOC  2.2 ± 0.3

---

C=C1[C@H](C)[Si@@]1(C)C(N)=O  0.0
C=C1[C@H](C)[Si@@]1(C)C(=N)O  10.7 ± 0.6
C=CC(=C)/[Si](C)=C(/N)O  21.0 ± 0.6